Calculated reactions, lowest barriers found (gas phase, electronic energies; relative to the pair in contact; products in contact; ±0.7 kcal/mol)

{
 "reactant": "CC#[O+].CC(C)(C)CC=C=O",
 "reactions_kcal_mol": [
  {
   "product": "C=C=O.C=CC=O.C[C+](C)C",
   "barrier": 44,
   "reaction_energy": 20,
   "type": "loss of ketene"
  }
 ]
}

---

{
 "reactant": "O=C=CCC1CCC1.[Cl-]",
 "reactions_kcal_mol": [
  {
   "product": "[O-]/C(Cl)=C\\CC1CCC1",
   "barrier": 5,
   "reaction_energy": 4,
   "type": "addition"
  },
  {
   "product": "[O-]C1=CCC(CCCl)C1",
   "barrier": 68,
   "reaction_energy": -1
  },
  {
   "product": "[CH2-]CC(CCl)CC=C=O",
   "barrier": 68,
   "reaction_energy": 64
  },
  {
   "product": "[CH2-]CCC(Cl)CC=C=O",
   "barrier": 68,
   "reaction_energy": 63
  },
  {
   "product": "C#C[O-].ClCC1CCC1",
   "barrier": 86,
   "reaction_energy": 39,
   "type": "substitution at carbon"
  }
 ]
}

---

{
 "reactant": "C/N=C/[B-](=O)O.OO",
 "reactions_kcal_mol": [
  {
   "product": "C[N-]C(OO)B(O)O",
   "barrier": 18,
   "reaction_energy": 17,
   "type": "addition"
  }
 ]
}

---

{
 "reactant": "CC(=C=O)N(C)C.C[O-]",
 "reactions_kcal_mol": [
  {
   "product": "C=C([C-]=O)N(C)C.CO",
   "barrier": 9,
   "reaction_energy": 8,
   "type": "hydrogen transfer between molecules"
  },
  {
   "product": "C/C(=C\\[O-])N(C)C.C=O",
   "barrier": 14,
   "reaction_energy": -24,
   "type": "hydrogen transfer between molecules"
  },
  {
   "product": "COC(C)([C-]=O)N(C)C",
   "barrier": 21,
   "reaction_energy": 2,
   "type": "addition"
  },
  {
   "product": "COC.C[N-]C(C)=C=O",
   "barrier": 33,
   "reaction_energy": 3,
   "type": "substitution at carbon"
  }
 ]
}